Isomers, calculated energies in kJ/mol (gas phase, no zero-point energy; best shapes found)

CC1=C(/C=C\S)CCC1  0
CC1CCC/C1=C/C=S  0
S/C=C\[C@]12CCC[C@H]1C2  47 ± 3
C[C@H]1CC[C@@H]2[C@H](C=S)[C@@H]21  49 ± 3
C[C@H]1CCC[C@@H]1C1=CS1  136 ± 3
C[C@H]1C[C@H]2C[C@]21/C=C\S  136 ± 3

O=C=C=C1ONCN1O  0
C=NOC(=C=C=O)NO  16 ± 3
O=C=C=C1ONC[NH+]1[O-]  131 ± 3
O=[N+]1CNOC1=C=C[O-]  236 ± 9

C/N=C1/C(Cl)=C(N)CC1(C)C  0
CC1C=C(N)C(Cl)=C1N(C)C  65 ± 3
CC1=C(N(C)C)C(Cl)=C(N)C1  66 ± 3
CC1=CC(N)C(Cl)=C1N(C)C  97 ± 3

CC(=O)OCC(C)CF  0
C[C@]1(O)C[C@H](CF)CO1  29 ± 3
CC(=O)CC(CO)CF  49 ± 3
C/C(O)=C\C(CO)CF  105 ± 3

C=C(CC=O)OC=N  0
N=COC1=CCOC1  20 ± 2
N=CO[C@H]1[C@@H]2CO[C@@H]21  158 ± 2

C=C(C)C(/C=C/S)=C(/C)C=N  0
C[C@H]1C[C@]2(C)C=N[C@]12/C=C/S  73 ± 3
C=C(C)C1(/C=C/S)NC=C1C  93 ± 3
CC1(C)[C@@]2(/C=C/S)N=C[C@@]12C  125 ± 3

C[C@H](N)[C@H](S)C=O  0
C[C@H](N)[C@@H]1S[C@@H]1O  8 ± 2
CC(=N)C(S)CO  11 ± 2
CC(N)/C(S)=C\O  18 ± 2
C[C@@H]1N[C@H](O)[C@H]1S  46 ± 2

C=C1C=NOC1N(C)O  0
CN1O[C@]2(C)C=NO[C@H]12  30 ± 9
CC(=C/N=O)/C=[N+](/C)[O-]  69 ± 9
CC1=CN(C)OC1N=O  71 ± 9

CC1=CC2CCCN2CC1  0
CCCN1C=CC(C)=CC1  41 ± 3
CC1/C=C/CCC/N=C/C1  98 ± 3
CCCN1C=C=C(C)CC1  207 ± 3
CC1=CC2C[CH-]C[NH+]2CC1  318 ± 3

CN1CC[SiH2]C1=O  0
C=C[SiH2]/C(O)=N/C  113 ± 2
C=N[C@]1(O)[SiH2][C@H]1C  211 ± 2
C=C/[SiH]=C(\O)NC  232 ± 2